Isomers, calculated energies in kcal/mol (gas phase, electronic energies; best shapes found)

C#C/C=N/OC=O  0.0
C#CC1=NOCO1  6.0 ± 0.5
C#CC(=O)N1CO1  24.9 ± 0.5
C#C[C-]1NOC=[O+]1  65.4 ± 2.1

---

O=C(O)C1(O)CO1  0.0
C=C(O)C(=O)OO  47.4 ± 0.3
O=C/C(O)=C/OO  66.7 ± 0.3
O=C=C(O)COO  84.1 ± 0.3